Calculated barriers (gas phase, electronic energies; closed-shell steps only; from a machine-learned potential)

Start: C=CC/C(O)=C\C/C(C)=N/C
  C/N=C(\C)CC=C=O.C=CC   activation energy 183 ± 3 kJ/mol
  C/N=C(\C)CC1CCCC1=O   activation energy 269 ± 9 kJ/mol
  C/N=C(\C)C/C=C(/O)C1CC1   activation energy 308 ± 3 kJ/mol
  C=CC=C=CC/C(C)=N/C.O   activation energy 334 ± 3 kJ/mol
  C/C=C/C(O)=C\C/C(C)=N/C   activation energy 334 ± 3 kJ/mol

* * *

Start: C[C@]12OC[C@H](NO1)[C@@H]2S
  C=O.CC(=O)C(S)C=N   activation energy 245 ± 3 kJ/mol
  C=C1OC[C@H](NO)[C@@H]1S   activation energy 274 ± 3 kJ/mol
  CC1([CH-][SH2+])OCC=NO1   activation energy 286 ± 3 kJ/mol
  C[C@@]1(ON)OC=C[C@@H]1S   activation energy 286 ± 9 kJ/mol
  C=C1ON[C@@H](CO)[C@@H]1S   activation energy 295 ± 3 kJ/mol
  C=C1OCC(CS)NO1   activation energy 357 ± 3 kJ/mol